Calculated barriers (gas phase, no zero-point energy; relative to separate molecules; machine-learned potential, ±0.6 kcal/mol)

reaction, barrier (kcal/mol)
C#CNCCl.C=C=C=C(N)N -> C=C=NCCl.CC#CC(=N)N | 16
C#CNCCl.C=C=C=C(N)N -> NC1(N)C#CCC=C1NCCl | 24
C#CNCCl.C=C=C=C(N)N -> NC1(N)C#CCC(NCCl)=C1 | 29
C=[O+][O-].COS(C)(=O)=O -> COS1(C)(=O)OCOO1 | 8
C=[O+][O-].COS(C)(=O)=O -> C=S(=O)(OC)OCOO | 11
C=[O+][O-].COS(C)(=O)=O -> C=O.COS(=O)(=O)CO | 22
C=[O+][O-].COS(C)(=O)=O -> C=O.COS1(C)(=O)OO1 | 24
CS(=O)(=O)OCC(N)=O.[N-]=[N+]=N -> CS(=O)(O)(N=[N+]=[N-])OCC(N)=O | 50
CS(=O)(=O)OCC(N)=O.[N-]=[N+]=N -> CS1(=O)(OCC(N)=O)N=NNO1 | 86
C=[N+](C)[O-].CS(=O)(=O)OCCC#N -> CN1COS(C)(=O)(OCCC#N)O1 | 35
CCSCC(O)F -> CCSCC=O.F | 47
CCSCC(O)F -> CC(=O)F.CCS | 78
CCSCC(O)F -> CCS/C=C/F.O | 78
CCSCC(O)F -> CCSC(F)CO | 90
CCSCC(O)F -> CCSC.O=CF | 93
N#CC1=CNC(N)S1 -> N#C/C([S-])=C/NC=[NH2+] | 20
N#CC1=CNC(N)S1 -> N#C/C(=C/N)SC=N | 38
N#CC1=CNC(N)S1 -> N.N#Cc1cncs1 | 44